[4+2] cycloaddition: 10 computed examples (gas phase, electronic energies; relative to separate molecules)

(barrier; kcal/mol)
C=C(C)C(F)(F)F.Oc1ccccc1>>C[C@@]1(C(F)(F)F)C[C@H]2C=C[C@@H]1C=C2O  36.6 ± 1.0
C=C(C)N.C=CC=C>>CC1(N)CC=CCC1  25.1 ± 0.6
C=C(C)C(F)F.Nc1ccccc1>>C[C@@]1(C(F)F)C[C@]2(N)C=C[C@H]1C=C2  38.2 ± 0.9
C=C/C=C/C(N)=O.C=P>>NC(=O)C1C=CCCP1  7.3 ± 0.6
C=C/C=C/OC.O=CO>>CO[C@@H]1C=CCO[C@H]1O  41.6 ± 0.4
C=C/C=C/c1ccccc1.C=COC>>C=C[C@@H]1C=C2C=CC=C[C@@H]2[C@@H](OC)C1  35.5 ± 0.6
C=C/C=C/B(O)O.O=CO>>OB(O)[C@@H]1C=CCO[C@H]1O  36.3 ± 0.7
C#N.C=C/C=C/[Si](C)(C)C>>C[Si](C)(C)C1C=CCC=N1  27.1 ± 0.7
C=C/C=C/C#N.C=COC>>C=C[C@@H]1C=C=N[C@H](OC)C1  45.0 ± 0.7
C=C/C=C/F.C=CO>>O[C@@H]1CC=C[C@@H](F)C1  25.2 ± 0.6